Computed reactions and their energies (electronic energies, gas phase; products apart; closed-shell steps only; machine-learned potential, ±2 kJ/mol)

product, reaction energy (kJ/mol)

**O=C1O[C@H]2[SiH2][C@@H]12**
O=C=C[SiH2]C=O	-70
O=CC([SiH2-])C#[O+]	92
C1=C[SiH2]1.O=C=O	-61  (retro-[2+2] cycloaddition)
[O+]#C[C@@H]1[SiH-][C@@H]1O	73

---

**CC1OC(N)=CS1**
C/C=[S+]\C=C(\N)[O-]	53  (ring opening)
C=CSCC(N)=O	-56
CC(O)SC=C=N	80
CC1=[S+][CH-]C(N)O1	147  (hydrogen shift)

---

**N#CCO[SiH2]c1ccncc1**
C1=N[C@H]2C=C3[SiH2]OCC2=N[C@H]13	277
C1=CO[SiH2][C@H]2C=CN=C[C@@H]2N=1	241
N#CCO/[SiH]=C1/C=CN=CC1	216  (hydrogen shift)
CC#N.O=[SiH]c1ccncc1	61

---

**NNC(N)SC(=O)CS**
NC(=O)CS.NNC=S	-19
C=S.NNC(N)SC=O	143

---

**C/N=C(/C)C(O)CF**
C=C(NC)C(O)CF	-6  ([1,3] hydrogen shift)
C=C(O)/C(C)=N\C.F	32  (loss of hydrogen fluoride)
C=N/C(C)=C/CF.O	53  (loss of water)
C=N/C(C)=C/O.CF	94  (loss of fluoromethane)
C/N=C(C)\C=C\F.O	41  (loss of water)
C=N/C(C)=C\CF.O	49  (loss of water)

---

**C[C@H]1PC[SiH2][C@]1(N)O**
CC1PC[SiH2]C1=O.N	29  (loss of ammonia)
CC1PC[SiH2]C1=N.O	37  (loss of water)
CCPC[SiH2]C(=N)O	8

---

**C=N[C@H](C)[C@]1(N)OBC[C@@H]1O**
C=N[C@H](C)C(=N)[C@@H](O)CBO	19
C=N[C@H](C)[C@@](N)(C=O)OBC	47

---

**COCCO[SiH2]Cl**
C1CO[SiH2]O1.CCl	35  (loss of chloromethane)
CO[SiH2]OCCCl	-8
C=COC.O[SiH2]Cl	45
C.Cl[SiH]1OCCO1	-158  (loss of methane)
CCO[SiH](Cl)OC	-188
C=CO[SiH2]Cl.CO	67  (loss of methanol)
COCC=O.[SiH3]Cl	208
C.O=CCO[SiH2]Cl	11  (loss of methane)

---

**CC(Br)O/C=C/O**
Br.C=CO/C=C/O	96  (loss of hydrogen bromide)
C=CBr.O=CCO	48
C[C@H]1O[C@H]1[C@@H](O)Br	11
CC(Br)OCC=O	-41  ([1,3] hydrogen shift)
CC=O.O/C=C/Br	36  (loss of acetaldehyde)

---

**C=CCCCC=C(N)N**
C=CCCC/C=C(/[NH-])[NH3+]	192  ([1,3] hydrogen shift)
C=CCCCCC(=N)N	-36  ([1,3] hydrogen shift)

---

**CO[SiH2]C(F)F**
CO[SiH](F)CF	-222
C=O.FC(F)[SiH3]	202  (loss of formaldehyde)
CO/[SiH]=C\F.F	168  (loss of hydrogen fluoride)
CO[SiH]=C(F)F.[H][H]	267  (loss of hydrogen)
C.O=[SiH]C(F)F	91  (loss of methane)

---

**N/C=C/C1(P)CC1**
CCC(=P)/C=C/N	-57
NC(P)C=C1CC1	70  ([1,3] shift of a group)
C=C/C(P)=C\CN	-7
NCC1PC12CC2	30
N=CCC1(P)CC1	-4  ([1,3] hydrogen shift)
[NH3+]/C=[C-]/C1(P)CC1	285  ([1,3] hydrogen shift)
CC/C(P)=C/C=N	-43